Lowest calculated barriers found (gas phase, electronic energies; reactants and products apart; machine-learned potential)

C=C(C)[SiH2]Cl.C=C/C=C/OC
* C=C(C)[SiH](Cl)C/C=C\COC, energy change -26 ± 1 kcal/mol; barrier 36 ± 1 kcal/mol  (addition)
* C=CC(COC)CC(=C)[SiH2]Cl, energy change -16 ± 1 kcal/mol; barrier 42 ± 1 kcal/mol  (addition)

C=C(NC)C1=NC(F)C1
* C=C(/N=C/F)C(=C)NC, energy change -2 ± 1 kcal/mol; barrier 32 ± 1 kcal/mol  (ring opening)
* C=C([N-]C)C1=[NH+]C(F)C1, energy change 39 ± 2 kcal/mol; barrier 44 ± 1 kcal/mol  ([1,4] hydrogen shift)
* C/N=C(/C)C1=NC(F)C1, energy change 4 ± 1 kcal/mol; barrier 68 ± 1 kcal/mol  ([1,3] hydrogen shift)
* C=C(C#N)NC.C=CF, energy change 11 ± 1 kcal/mol; barrier 80 ± 1 kcal/mol  (retro-[2+2] cycloaddition)
* C=C(NC)C1=CC=N1.F, energy change 52 ± 1 kcal/mol; barrier 80 ± 1 kcal/mol  (loss of hydrogen fluoride)
* CN/C(CF)=C1\CC=N1, energy change 13 ± 1 kcal/mol; barrier 83 ± 1 kcal/mol  ([1,5] shift of a group)

C1=CCC=C1.COC(=O)[SiH2]Cl
* COC(=O)[Si@H](Cl)[C@H]1C=CCC1, energy change -29 ± 1 kcal/mol; barrier 24 ± 1 kcal/mol  (addition)
* COC(=O)[SiH2][C@H]1C=C[C@@H](Cl)C1, energy change 7 ± 1 kcal/mol; barrier 40 ± 1 kcal/mol
* COC(=O)[SiH](Cl)C1CC=CC1, energy change -28 ± 1 kcal/mol; barrier 50 ± 1 kcal/mol  (addition)
* COC(OC1C=CC=C1)[SiH2]Cl, energy change 18 ± 1 kcal/mol; barrier 56 ± 1 kcal/mol  (addition)
* O=C(OCC1C=CCC1)[SiH2]Cl, energy change -21 ± 1 kcal/mol; barrier 57 ± 1 kcal/mol  (addition)